[1,5] hydrogen shift: 14 computed examples (gas phase, electronic energies; closed-shell steps only; from a machine-learned potential, ±0.03 eV)

(barrier; eV)
OC(C#CCl)=C1CCC1 → OC(=C=CCl)C1=CCC1: 1.83
CC/C(CO)=C(/N)C(=O)CN → C/C=C(CO)/C(N)=C(\O)CN: 1.67
C=C=C=C(CCC)C(C)=O → CC#C/C(=C\CC)C(C)=O: 2.75
C=CSC(N)=S → C/C=[S+]\C(=N)[S-]: 2.04
CC1=C(N)CC=C1S → CC1=C(S)CCC1=N: 3.56
CC1=C(N)CC=C1S → CC1=C(S)C=CC1N: 1.50
Cc1nc(F)c(O)o1 → CC1N=C(F)C(=O)O1: 4.03
C=CS/C(=N\C)C(C)O → C/C=[S+]\C([N-]C)=C(\C)O: 2.32
C/N=C(\ON)C1=CCCCC1 → C=NC(ON)=C1CCCCC1: 3.38
CC1=C(N)CC=C1S → CC1=C(S)CC=C1N: 1.46
N=NC/N=C/OCS → N=NC/[NH+]=C/OC[S-]: 0.76
NC(=O)C1=C(F)C1 → N/C(O)=C1C=C/1F: 2.36
C=CN1SNC(=S)OC1O → C/C=[N+]1\SN=C([S-])OC1O: 1.88
C/C=C\C=C(/F)[SiH2]OC → CC/C=C\C(F)=[SiH]/OC: 3.19